Computed reactions, easiest found (electronic energies, gas phase; reactants and products apart; closed-shell steps only)

reaction, barrier, reaction energy (kJ/mol)
C=C1CC=C1OP(C)C -> C=C=C(C=C)OP(C)C | 176 ± 3 | 31 ± 3
C=C1CC=C1OP(C)C -> C=C1CCC1=O.C=PC | 202 ± 3 | 107 ± 3
C=C1CC=C1OP(C)C -> C=P1(C)CC2CC=C2O1 | 330 ± 9 | 56 ± 3
C=C1CC=C1OP(C)C -> C=C1[C@H]2C[C@@]12OP(C)C | 355 ± 9 | 128 ± 3
C=C1CC=C1OP(C)C -> CC1=CC=C1OP(C)C | 363 ± 3 | 139 ± 3
C=C1CC=C1OP(C)C -> CP(C)OC1=C2CC2C1 | 416 ± 3 | 192 ± 3
C#CC1(C)CN1.C=CC/C=N/C -> C=CC[C@H](/C=C/[C@@]1(C)CN1)N=C | 134 ± 4 | -144 ± 4
C#CC1(C)CN1.C=CC/C=N/C -> C/N=C/CCCC#CC1(C)CN1 | 353 ± 4 | -113 ± 4
O[C@H](Cl)[C@@H](F)[SiH3] -> Cl.O=CC(F)[SiH3] | 135 ± 2 | 48 ± 2
O[C@H](Cl)[C@@H](F)[SiH3] -> O/C=C\F.[SiH3]Cl | 148 ± 2 | -34 ± 2
O[C@H](Cl)[C@@H](F)[SiH3] -> OC(Cl)C[SiH2]F | 218 ± 2 | -245 ± 2
O[C@H](Cl)[C@@H](F)[SiH3] -> F.O/C(Cl)=C\[SiH3] | 269 ± 2 | 17 ± 2
CCOC(C)OC -> C=COC.CCO | 275 ± 1 | 86 ± 1
CCOC(C)OC -> C=COCC.CO | 281 ± 1 | 86 ± 1
CCOC(C)OC -> CCO.C[C]OC | 284 ± 1 | 289 ± 1
CCOC(C)OC -> C=C.COC(C)O | 303 ± 1 | 66 ± 1
CCOC(C)OC -> CC=O.CCOC | 324 ± 1 | 47 ± 1
O=C1C2=CC[C@H]2C[C@@H]1F -> C=CC1=CCC(F)C1=O | 106 ± 3 | -114 ± 3
O=C1C2=CC[C@H]2C[C@@H]1F -> C#CC(=O)C(F)CC=C | 265 ± 9 | 59 ± 3
O=C1C2=CC[C@H]2C[C@@H]1F -> CC(F)C(=O)C1=CC=C1 | 397 ± 3 | 134 ± 3
C[SiH2]C#CCC=O -> C=C=C[SiH2]C.[C-]#[O+] | 199 ± 2 | 19 ± 2
C[SiH2]C#CCC=O -> C=C=C(C=O)[SiH2]C | 239 ± 2 | 0 ± 2
C[SiH2]C#CCC=O -> C[SiH2]C#C/C=C/O | 268 ± 2 | 15 ± 2
C[SiH2]C#CCC=O -> C[SiH2]c1ccco1 | 277 ± 2 | -104 ± 2
C[SiH2]C#CCC=O -> C[SiH]1C#CCCO1 | 282 ± 2 | -75 ± 2
C[SiH2]C#CCC=O -> C[SiH2]C1=C=CCO1 | 308 ± 2 | 202 ± 2
C=N[C@H]1C[C@@H]1OC -> COC1C=NCC1 | 208 ± 2 | -114 ± 2
C=N[C@H]1C[C@@H]1OC -> C/N=C\C=C\OC | 216 ± 2 | -51 ± 2
C=N[C@H]1C[C@@H]1OC -> C=C(/C=N\C)OC | 230 ± 2 | -46 ± 2
C=N[C@H]1C[C@@H]1OC -> C=N/C(C)=C\OC | 313 ± 2 | -46 ± 2
C#COCOC -> COCC=C=O | 178 ± 1 | -150 ± 1
C#COCOC -> C=O.CC=C=O | 297 ± 2 | -111 ± 1
C#COCOC -> C#COC.C=O | 328 ± 1 | 66 ± 1